Lowest calculated barriers found (gas phase, no zero-point energy; reactants and products apart; closed-shell steps only)

# C#CON=C=O.CC(F)(Cl)CO
- C#CONC(=O)OCC(C)(F)Cl: activation energy 23.8 ± 0.8 kcal/mol   ΔE = -31.2 ± 0.8 kcal/mol
- C#CO/N=C(\O)OCC(C)(F)Cl: activation energy 28.1 ± 0.9 kcal/mol   ΔE = -23.9 ± 0.8 kcal/mol
- CC(F)(Cl)C[OH+]/C=[C-]/ON=C=O: activation energy 44.5 ± 0.8 kcal/mol   ΔE = 40.8 ± 0.9 kcal/mol

# CC1CN=C(C=O)C1=O
- C=N/C(C=O)=C1/OC1C: activation energy 73.3 ± 0.7 kcal/mol   ΔE = 45.4 ± 0.6 kcal/mol
- CC1=C(O)C(C=O)=NC1: activation energy 76.8 ± 0.7 kcal/mol   ΔE = -2.6 ± 0.6 kcal/mol
- C=CCN=C(C=O)C=O: activation energy 80.5 ± 0.6 kcal/mol   ΔE = 29.1 ± 0.6 kcal/mol
- CC/C=N\C(=C=O)C=O: activation energy 86.9 ± 0.6 kcal/mol   ΔE = 19.1 ± 0.6 kcal/mol
- C/C=C/N=C(C=O)C=O: activation energy 90.7 ± 0.6 kcal/mol   ΔE = 20.4 ± 0.6 kcal/mol
- CC1C=NC(C=O)=C1O: activation energy 95.4 ± 0.6 kcal/mol   ΔE = -4.0 ± 0.6 kcal/mol

# C=C(C)CC(O)Br
- Br.C=C(C)CC=O: activation energy 30.6 ± 0.5 kcal/mol   ΔE = 13.4 ± 0.5 kcal/mol
- C=C(C)C.O=CBr: activation energy 37.7 ± 0.5 kcal/mol   ΔE = 12.8 ± 0.5 kcal/mol
- Br.C=C(C)/C=C/O: activation energy 41.2 ± 0.5 kcal/mol   ΔE = 17.3 ± 0.5 kcal/mol
- C[C@@H]1CO[C@@H](Br)C1: activation energy 78.7 ± 0.5 kcal/mol   ΔE = -8.2 ± 0.5 kcal/mol
- C=C(C)/C=C\Br.O: activation energy 80.3 ± 0.5 kcal/mol   ΔE = 16.6 ± 0.5 kcal/mol

# C=CC(F)(F)F.CNC(=O)P
- CNC(=P)OCCC(F)(F)F: activation energy 35.1 ± 0.8 kcal/mol   ΔE = -1.1 ± 0.8 kcal/mol
- C/N=C(/P)OCCC(F)(F)F: activation energy 52.9 ± 0.8 kcal/mol   ΔE = 0.4 ± 0.8 kcal/mol
- C/N=C(/P)OC(C)C(F)(F)F: activation energy 53.3 ± 0.8 kcal/mol   ΔE = 0.6 ± 0.8 kcal/mol
- CN(CCC(F)(F)F)C(=O)P: activation energy 53.5 ± 0.8 kcal/mol   ΔE = -21.8 ± 0.8 kcal/mol
- CNC(CC(=O)P)C(F)(F)F: activation energy 58.2 ± 0.8 kcal/mol   ΔE = -8.0 ± 0.8 kcal/mol
- CNC(=O)PCCC(F)(F)F: activation energy 64.6 ± 0.9 kcal/mol   ΔE = -31.9 ± 0.8 kcal/mol

# C[C@@]1(F)N[C@H]2CN21
- C/C(F)=N\CC=N: activation energy 22.9 ± 2.1 kcal/mol   ΔE = -28.1 ± 0.5 kcal/mol
- C1=NC1.CC(=N)F: activation energy 57.6 ± 0.5 kcal/mol   ΔE = 11.9 ± 0.5 kcal/mol

# O=C1CPCCS1
- C=C(O)SCC=P: activation energy 57.7 ± 0.5 kcal/mol   ΔE = 37.3 ± 0.5 kcal/mol
- C=CPCC(O)=S: activation energy 58.2 ± 0.5 kcal/mol   ΔE = 17.7 ± 0.5 kcal/mol
- OC12CP1CCS2: activation energy 61.7 ± 0.5 kcal/mol   ΔE = 14.8 ± 0.5 kcal/mol
- O=C=CPCCS: activation energy 61.9 ± 0.5 kcal/mol   ΔE = 21.4 ± 0.5 kcal/mol
- C=C1OPCCS1: activation energy 62.2 ± 0.5 kcal/mol   ΔE = 9.5 ± 0.5 kcal/mol
- O=C1CP1CCS: activation energy 62.9 ± 0.5 kcal/mol   ΔE = 34.9 ± 0.5 kcal/mol
- OC1=CPCCS1: activation energy 63.1 ± 0.5 kcal/mol   ΔE = 11.8 ± 0.5 kcal/mol
- O=CCPCC=S: activation energy 67.8 ± 0.6 kcal/mol   ΔE = 24.2 ± 0.5 kcal/mol
- C=PCCSC=O: activation energy 70.3 ± 0.5 kcal/mol   ΔE = 21.3 ± 0.5 kcal/mol
- S=C1CPCCO1: activation energy 74.8 ± 0.5 kcal/mol   ΔE = 11.8 ± 0.5 kcal/mol